Calculated reaction path (gas phase, no zero-point energy; machine-learned potential, ±3 kJ/mol)

COCCC1(N)OCS1 → C=S.COCCC(N)=O (retro-[2+2] cycloaddition)

20
reactant, positions in Å
C 0.691 -0.468 -3.318
O -0.264 -0.321 -2.293
C 0.335 0.069 -1.080
C -0.750 0.150 -0.028
C -0.223 0.420 1.366
N 0.345 1.701 1.473
O -1.245 0.270 2.352
C -0.887 -1.006 2.874
S 0.738 -1.057 2.059
H 1.221 0.473 -3.502
H 1.425 -1.238 -3.063
H 0.159 -0.760 -4.217
H 1.093 -0.665 -0.779
H 0.839 1.035 -1.217
H -1.284 -0.798 -0.013
H -1.461 0.940 -0.276
H 0.821 1.833 2.353
H 0.955 1.933 0.704
H -1.556 -1.791 2.519
H -0.847 -0.994 3.959

20
transition state, 68 kJ/mol above the reactant
C 0.767 -0.592 -3.184
O -0.218 -0.321 -2.211
C 0.362 0.039 -0.981
C -0.771 0.134 0.023
C -0.398 0.743 1.337
N 0.184 1.921 1.343
O -0.890 0.371 2.481
C -0.697 -1.123 2.668
S 0.923 -1.508 2.078
H 1.388 0.290 -3.370
H 1.411 -1.417 -2.870
H 0.250 -0.863 -4.099
H 1.078 -0.708 -0.633
H 0.893 0.997 -1.093
H -1.183 -0.855 0.191
H -1.558 0.774 -0.393
H 0.440 2.324 2.227
H 0.492 2.349 0.489
H -1.518 -1.598 2.130
H -0.848 -1.235 3.737

20
product, -41 kJ/mol relative to the reactant
C 0.523 -1.596 -2.441
O -0.437 -0.645 -2.035
C -0.205 -0.220 -0.712
C -1.275 0.791 -0.365
C -1.110 1.302 1.048
N -1.570 2.559 1.275
O -0.610 0.635 1.938
C 2.194 -1.109 2.144
S 2.880 -1.866 0.896
H 1.530 -1.170 -2.423
H 0.511 -2.473 -1.788
H 0.272 -1.894 -3.456
H -0.243 -1.066 -0.019
H 0.792 0.225 -0.621
H -2.255 0.315 -0.438
H -1.257 1.613 -1.079
H -1.546 2.907 2.215
H -2.009 3.100 0.557
H 1.209 -0.654 2.083
H 2.714 -1.028 3.094

Changing bonds at start, saddle and product (Å; atoms numbered as listed): C5–S9 1.89, 2.71, 5.10; O7–C8 1.42, 1.52, 3.31